Isomers by computed energy, kJ/mol (gas phase, electronic energies; best shapes found)

P=C1CCSC(C=S)=NN1 < PC1=NN=C(C=S)SCC1 < PC1=NN2/C(=C\S)SCC12 < PC1=CCSC(C=S)N=N1 < PC1(/N=N/C(=S)C=S)CC1
0, 7 ± 3, 41 ± 3, 69 ± 3, 116 ± 3

---

C=C1CC(Cl)C/C1=C/C < C#C[C@H]1[C@H](C)CC[C@H]1Cl < C#CCC(Cl)C/C=C/C
0, 67 ± 3, 134 ± 3

---

CC#N < [C-]#[N+]C < C1=NC1
0, 103 ± 1, 201 ± 1

---

C1=NCOc2ccccc21 < N#CCOc1ccccc1 < [C-]#[N+]COc1ccccc1 < C=N[C]Oc1ccccc1
0, 32 ± 3, 113 ± 3, 220 ± 3

---

NCCC(Cl)c1ccco1 ≈ Cl[C@H]1CCN[C@@]12CC=CO2 < Cl[C@H]1CCN[C@]12CC=CO2 < N[C@H]1C[C@H](Cl)[C@]12C=CCO2 < C=C=CC(=O)C(Cl)CCN < NC[C@H]1[C@@H](Cl)[C@@]12C=CCO2
0, 0, 1 ± 3, 78 ± 3, 114 ± 3, 127 ± 3

---

C=CC(/C=C/CCl)=N\N < C/C=C(/C=C/CCl)N=N < C=C[C-](/C=C/CCl)[NH+]=N < C[C@H]1/C(=N\N)[C@H]1/C=C\Cl
0, 29 ± 3, 69 ± 3, 96 ± 3

---

CCCC1(C)C=CCO1 < C=C(/C=C\CO)CCC < CCC/C(C)=C\C1CO1
0, 61 ± 2, 100 ± 2

---

CC1(C)CC(Cl)C(=O)O1 < C[C@H]1COC(=O)[C@H](Cl)C1 < C[C@H]1COC(=O)[C@@H](Cl)C1 < C=C(C)CC(Cl)C(=O)O < CC1=CC(O)(O)C(Cl)C1 < CC1(C)CC(Cl)=C(O)O1 < C=C1CO[C@H](O)[C@@H](Cl)C1 < C=C(C)CC(Cl)=C(O)O < C=C(C)CO/C(O)=C/Cl
0, 32 ± 3, 34 ± 3, 48 ± 3, 57 ± 3, 91 ± 3, 110 ± 3, 136 ± 3, 188 ± 3

---

C=CC1=CCPC1 < C/C=C1\C=CPC1 < C/C=C1\CP2CC12 < C/C=C1/CP2CC12 < C1=C2CPCC2C1
0, 2 ± 2, 59 ± 2, 60 ± 2, 79 ± 2

---

CN1CCCCC(Cl)C1 < C[C@H]1C[C@@H](Cl)[C@@H]1N(C)C < C=CCC(Cl)CN(C)C
0, 66 ± 3, 74 ± 3